C=NCC(F)F with 6 partners: lowest computed barriers found (gas phase, no zero-point energy; reactants and products apart; closed-shell steps only; machine-learned potential)

barrier and reaction energy in kJ/mol
trimethylphosphine → CP(C)CCNCC(F)F   267 ± 9   -73 ± 3
dimethylamine → C=NCC(F)N(C)C.F   260 ± 3   -31 ± 3
furan → FC(F)CN1C[C@@H]2C=C[C@H]1O2   113 ± 3   -16 ± 3
aniline → N=C1C=CC=CC1CNCC(F)F   133 ± 4   26 ± 4
vinyl alcohol → O=CCCNCC(F)F   61 ± 3   -116 ± 3
cyclopentadiene → FC(F)CNCC1C=CC=C1   110 ± 3   -75 ± 3